Loss of hydrogen sulfide, calculated barrier (gas phase, electronic energies; closed-shell steps only; from a machine-learned potential)

(barrier; kcal/mol)
C[C@]1(Br)N[C@@]1(O)S | CC1(Br)NC1=O.S | 50.6 ± 0.5
C[C@H]1[C@H](S)[C@@]1(CF)[C@@H](F)C=O | CC1=C[C@@]1(CF)[C@@H](F)C=O.S | 84.6 ± 2.1
CNC(S)SCO | C/N=C/SCO.S | 31.4 ± 0.5
CCC([SiH3])(S)CCO | CCC(=[SiH2])CCO.S | 71.2 ± 2.1
CC/C(C)=C(/SS)C(C)CO | C=C(CC)C(=S)C(C)CO.S | 55.0 ± 0.8
C[C@H](S)C[C@](O)(S)CO | CC(S)CC(=O)CO.S | 46.4 ± 0.6